[1,2] hydrogen shift, calculated (gas phase, no zero-point energy; closed-shell steps only; ±0.6 kcal/mol)

reaction energy in kcal/mol
C[C@H](N)N1C[C@H]1C#CCl | CC(N)[NH+]1CC1=C=[C-]Cl | 41.3
N=C1C=NC=N1 | N=C1C=N[C]N1 | 39.0
CC1CNN=C1Br | CC1CN=[NH+][C-]1Br | 25.3
C=N[C@H](CC)[C@]1(SC)CO1 | C=N[C@H](CC)[C@]1(SC)[CH-][OH+]1 | 62.3
CCC1(CC)NN=CO1 | CCC1(CC)[N-][NH+]=CO1 | 29.3
Oc1cnsc1 | Oc1[c-][nH+]sc1 | 37.5
CCC(C)(N=N)N(C)N | [CH2-][NH+](N)C(C)(CC)N=N | 57.0
CNNC(CN(C)C)ON | [CH2-][NH2+]NC(CN(C)C)ON | 53.7
CCC1(C)CSC=NN(Cl)C1 | CCC1(C)CS[C]NN(Cl)C1 | 30.1
C[C@H]1[C@@H]2N1C2(C)C | CC1[C-]2[NH+]1C2(C)C | 41.3